Easiest reactions found, calculated (gas phase, no zero-point energy; reactants and products apart; closed-shell steps only)

reaction, reaction energy, barrier (kcal/mol)
CCO/C(=C/O)C(N)(N)OC>>CCOC(C=O)=C(N)N.CO  -3.9 ± 0.8  23.4 ± 0.8
CCO/C(=C/O)C(N)(N)OC>>CCO/C(=C/O)C(=N)N.CO  9.6 ± 0.8  40.7 ± 0.8
CCO/C(=C/O)C(N)(N)OC>>CCOC1(CO)COC1(N)N  -5.7 ± 0.8  104.6 ± 0.8
F.O=S(=O)(Cl)COc1ccccc1>>O=S(O)(F)(Cl)COc1ccccc1  37.6 ± 0.9  43.3 ± 0.9
F.O=S(=O)(Cl)COc1ccccc1>>O=S(=O)(Cl)COC1=CC(F)CC=C1  19.3 ± 0.9  62.1 ± 0.9
F.O=S(=O)(Cl)COc1ccccc1>>O=S(=O)(Cl)COC1=CCC(F)C=C1  21.8 ± 0.9  64.7 ± 0.9
F.O=S(=O)(Cl)COc1ccccc1>>O=S(=O)(Cl)CO[C@H]1C=CC=C[C@@H]1F  24.8 ± 0.9  72.0 ± 0.9
N#C/N=C1/OCOP1>>N=C=NC1=POCO1  8.8 ± 0.6  46.8 ± 0.6
N#C/N=C1/OCOP1>>N#CN1C2OCOP21  5.4 ± 0.6  53.9 ± 2.1
N#C/N=C1/OCOP1>>C1OC2N=C3N=P32O1  21.9 ± 0.6  56.2 ± 2.1
N#C/N=C1/OCOP1>>N#CNC1=POCO1  7.7 ± 0.6  69.7 ± 0.6
[BH3-]C(C#N)C=[NH2+]>>BC(C#N)CN  -10.6 ± 0.4  4.2 ± 0.4
[BH3-]C(C#N)C=[NH2+]>>[BH3-]C(C#[NH+])C=N  28.7 ± 0.4  43.4 ± 0.4
[BH3-]C(C#N)C=[NH2+]>>B/C=C/N.C#N  0.3 ± 0.4  51.7 ± 0.5
[BH3-]C(C#N)C=[NH2+]>>N=C=CC1[BH2-][NH2+]1  2.6 ± 0.4  68.6 ± 0.5
CC(C)CS(=O)(=O)Cl.O=CO>>CC(C)C=S(=O)(Cl)OC(O)O  45.8 ± 0.8  50.5 ± 0.8
CC(C)CS(=O)(=O)Cl.O=CO>>CC(C)CS(=O)(=O)O.O=CCl  5.2 ± 0.8  63.5 ± 0.8
NO.O=S(=O)(Cl)CBr>>Cl.O=S(=O)(CBr)NO  -4.7 ± 0.6  25.6 ± 0.6
NO.O=S(=O)(Cl)CBr>>Cl.NOS(=O)(=O)CBr  -7.9 ± 0.6  41.0 ± 0.6
NO.O=S(=O)(Cl)CBr>>NOS(=O)(O)(Cl)CBr  30.4 ± 0.6  41.7 ± 0.6
NO.O=S(=O)(Cl)CBr>>O=S(O)(Cl)(CBr)NO  35.0 ± 0.6  45.9 ± 0.6
CC#CCN(C)C(=O)CCC(=O)O>>C=C=CC.C=NC(=O)CCC(=O)O  26.1 ± 0.9  61.2 ± 0.9
CC#CCN(C)C(=O)CCC(=O)O>>CC#CCN(C)/C(O)=C/CC(=O)O  23.4 ± 0.9  69.8 ± 0.9
CC#CCN(C)C(=O)CCC(=O)O>>CC#CC[NH+](C)/C([O-])=C/CC(=O)O  37.5 ± 0.9  71.6 ± 0.9
O=S1(=O)CCC=C1CCO>>O=S12(O)CCC=C1CCO2  41.2 ± 0.7  46.4 ± 0.7
O=S1(=O)CCC=C1CCO>>O=S1(O)=C2CCOC2CC1  43.8 ± 0.7  51.3 ± 0.7
O=S1(=O)CCC=C1CCO>>O=S1(O)=C(CCO)C=CC1  44.9 ± 0.7  67.4 ± 0.7
O=S1(=O)CCC=C1CCO>>O=S1(O)=CCC=C1CCO  45.0 ± 0.7  68.0 ± 0.7
O=S1(=O)CCC=C1CCO>>O=S1(=O)CCC[C@]12C[C@@H]2O  10.3 ± 0.7  71.9 ± 2.1
O=S1(=O)CCC=C1CCO>>O=S1(=O)CCCC12CCO2  12.0 ± 0.7  81.2 ± 0.7
O=S1(=O)CCC=C1CCO>>C/C=C\C1(CCO)OS1=O  29.2 ± 0.7  93.0 ± 0.7